Computed reactions and their energies (electronic energies, gas phase; products apart; machine-learned potential, ±1.8 kJ/mol)

Reactions of C#C[C@H]1C=CCC[C@@H]1C(=O)O
- C=C1[C@H]2[C@@H]1C=CC[C@@H]2C(=O)O: reaction energy 13 kJ/mol
- C=C1OC(=O)[C@H]2CCC=C[C@H]12: reaction energy -76 kJ/mol
- O/C1=C\CC/C=C\C=C=CO1: reaction energy 181 kJ/mol  ([3,3] sigmatropic shift)
- C#C/C=C\C1CCC=C(O)O1: reaction energy 125 kJ/mol  ([3,3] sigmatropic shift)
- C#C[C@H]1[C@H]2CCC[C@@H]1C(=O)O2: reaction energy -27 kJ/mol
- C#CC1C=CCCC1.O=C=O: reaction energy -17 kJ/mol  (loss of carbon dioxide)
- C#CC1C=CCCC1=C=O.O: reaction energy 166 kJ/mol  (loss of water)